Isomers, calculated energies in kJ/mol (electronic energies, gas phase; best shapes found; machine-learned potential)

C=C(NO)/C(N)=N/CBr  0
C=C(NO)C(=N)NCBr  10 ± 3
C=C1NOC1(N)NCBr  79 ± 3

---

C=CNC(=O)C(Br)=C(C)C  0
C=CN/C(O)=C(\Br)C(=C)C  88 ± 3
C=C(C)/C(Br)=C([O-])/[NH+]=C\C  147 ± 3

---

CC(C)/C=C/C=O  0
CC(C)=C/C=C\O  25 ± 1
CC(C)=C/C=C/O  26 ± 1
C[C@H]1C[C@@H]1/C=C\O  71 ± 1
C[C@H]1C[C@@H]1/C=C/O  78 ± 1
CC(C)C=C=CO  107 ± 1
CC(C)C1C=CO1  109 ± 1

---

C=CC(Cl)=C1CC1  0
C/C=C(\Cl)C1=CC1  51 ± 2
CCC(Cl)=C1C=C1  90 ± 2

---

C[C@H]1C[C@H](O)C[C@H](O)C1  0
CC(C)CC(O)CC=O  53 ± 2
C[C@H](CC=O)C[C@@H](C)O  58 ± 2

---

C/C(=C/C#N)C(C)N  0
C/C=C/C(=N)C(C)=N  44 ± 2
CC1=CC(=N)C1(C)N  83 ± 2
C/C(N)=C(/C)C=C=N  92 ± 2
C/C(N)=C(\C)C=C=N  94 ± 3
C[C@]12CC(=N)[C@@]1(C)N2  129 ± 2

---

CN[PH2]=NCC(C)C  0
CNN(P)CC(C)C  75 ± 2
C[NH2+]N([PH-])CC(C)C  234 ± 2

---

NC1(S)N=CNCC1=O  0
NC1([S-])NC=[NH+]CC1=O  41 ± 3
[NH3+]C1([S-])N=CNCC1=O  49 ± 3
N=C1NC=[NH+]CC1([O-])S  104 ± 3

---

O=C1C[C@H](O)[C@]2(Br)SC[C@H]12  0
C=CC(=O)CC(O)C(=S)Br  73 ± 3
OC1=C2CS[C@@]2(Br)[C@@H](O)C1  76 ± 3
C=C(O)[C@H]1CS[C@@]1(Br)C=O  89 ± 3
O[C@]12C[C@H](O1)[C@]1(Br)SC[C@@H]12  101 ± 3

---

BC(=C=N)CC=C  0
B=C1C=NCCC1  15 ± 2
BC1=C=NCCC1  52 ± 2